Calculated relative energies of isomers, kcal/mol (gas phase, electronic energies; best shapes found; ±0.7 kcal/mol)

| isomer | energy |
|---|---|
| C=C=C(CC)/C(Cl)=N/CC | 0.0 |
| C=C=CC(Cl)(CC)/N=C/C | 4.0 |
| CC#CC(Cl)(CC)/N=C/C | 4.2 |
| C=C=C(Cl)/C(CC)=N\CC | 10.3 |
| C=C1/C(=N\CC)C1(Cl)CC | 24.4 |
| C=C=C1N(CC)C1(Cl)CC | 31.2 |
| C=C[C-]1/[N+](=C/C)C1(Cl)CC | 41.9 |

---

| isomer | energy |
|---|---|
| C=NB1OPCCC1(C)CF | 0.0 |
| C=NB1P(O)CCC1(C)CF | 24.0 |
| C=NB1OP1CCC(C)CF | 29.5 |
| C=NB(P=O)C(C)(CC)CF | 43.2 |
| C=NBP(O)CC/C(C)=C\F | 45.4 |
| C=NBP(O)CCC(=C)CF | 48.0 |